Lowest calculated barriers found (gas phase, electronic energies; reactants and products apart)

reaction, barrier, reaction energy (eV)
C=C1SCC(SOC)C1=O>>C=C1SCC(=S)C1=O.CO,2.03 ± 0.03,0.37 ± 0.03
C=C1SCC(SOC)C1=O>>OC1=C2CCOSC1CS2,2.94 ± 0.09,0.47 ± 0.03
C#CSC(C)F.[O-]c1nnc[nH+]n1>>C=C(SC(C)F)C1N=NC(=O)N=N1,1.52 ± 0.04,-1.21 ± 0.04
C=CSN1CS1.CC1(OP)CS1>>CC1(OPCCSN2CS2)CS1,1.06 ± 0.04,-1.29 ± 0.04
C1=C[SiH2]1.C=NNSC>>CS/N=N\CC1C[SiH2]1,1.64 ± 0.02,-1.38 ± 0.02
C1=C[SiH2]1.C=NNSC>>C=NN(SC)C1C[SiH2]1,1.99 ± 0.02,-1.01 ± 0.02